Isomers by computed energy, kcal/mol (gas phase, electronic energies; best shapes found)

CNC1=CCC=C1 < C=CCC#CNC < CN=C=C1CC1C < C=C/C=C\[C]NC
0.0, 40.9 ± 0.5, 41.3 ± 0.5, 48.5 ± 0.5

COC(=O)CC(=O)O < COC(=O)C=C(O)O < CO/C(O)=C/C(=O)O
0.0, 7.8 ± 0.3, 8.7 ± 0.3

N#CC(Cl)OCCCl < ClCCOC1N=C1Cl < N=C(Cl)[C]OCCCl
0.0, 31.7 ± 0.6, 51.3 ± 0.6

CC(=O)N/C=C/CO < CC(=O)/N=C/CCO < CC(=O)/N=C\CCO < C[C@@H]1N=C[C@H](CO)O1 < C/C(O)=N\C=C\CO < C=C(O)N/C=C/CO
0.0, 4.8 ± 0.6, 5.9 ± 0.6, 11.0 ± 0.6, 12.4 ± 0.6, 26.2 ± 0.6

CC(Cl)/C(N)=C(\O)N=O < CC(Cl)/C(N)=C(/[O-])[NH+]=O < C[C@@H](Cl)[C@H](N)C(=O)N=O
0.0, 2.5 ± 2.1, 8.6 ± 2.1

C=C(O[SiH3])C(N)=O < NC(=O)/C=C/O[SiH3] < N/C(O)=C\[C]O[SiH3] < NC1=CC1(O)O[SiH3] < NC1(O)C=C1O[SiH3]
0.0, 1.2 ± 0.5, 50.0 ± 0.5, 52.9 ± 0.5, 59.6 ± 0.5

C=C([O-])F < [CH-]=C(O)F < FC1[CH-]O1
0.0, 53.1 ± 0.3, 71.0 ± 0.3

C=C(C(=N)OC)C(C)C < C=C1[C@@H](C)C[C@]1(N)OC < C[C@H]1C[C@]2(N)OCC[C@@H]12
0.0, 19.2 ± 0.6, 28.3 ± 0.6

CC[SiH2]C1=NC=C[SiH2]1 < C1=C[SiH2]C2(CC[SiH2]2)N1 < C1CC2=NCC([SiH2]1)[SiH2]2 < N=C/C=[SiH]\C1CC[SiH2]1
0.0, 0.2 ± 0.6, 4.3 ± 0.6, 21.2 ± 0.6

CC[C@@H](N)[C@@]1(Cl)S[C@@H]1[C@@H](C)Cl < CC[C@@H](N)/C(Cl)=C(/S)[C@@H](C)Cl < CC[C@@H]([NH3+])/C(Cl)=C(/[S-])[C@@H](C)Cl
0.0, 5.4 ± 0.8, 30.8 ± 0.8